Lowest calculated barriers found (gas phase, electronic energies; relative to separate molecules; products apart, ions in contact; closed-shell steps only)

From NC[C@]1(O[SiH3])N[C@@]1(F)Br

| product | barrier (kcal/mol) | reaction energy (kcal/mol) |
|---|---|---|
| NCC(=O)C(F)(Br)N[SiH3] | 29.5 ± 0.6 | -16.0 ± 0.6 |
| N=C(F)C(Br)(CN)O[SiH3] | 29.8 ± 0.6 | -21.4 ± 0.6 |
| NCC1=NC1(F)Br.O[SiH3] | 58.0 ± 0.6 | 20.6 ± 0.6 |
| N/C=C(/O[SiH3])C(N)(F)Br | 59.9 ± 0.6 | -17.4 ± 0.6 |
| F.NCC1(O[SiH3])N=C1Br | 65.2 ± 0.6 | 18.0 ± 0.7 |


From C=C(O)C(F)(C=O)N=O

| product | barrier (kcal/mol) | reaction energy (kcal/mol) |
|---|---|---|
| C=C([O-])C(F)(C=O)[NH+]=O | 38.0 ± 2.1 | 26.1 ± 2.1 |
| C=C=O.O=N/C(F)=C\O | 38.5 ± 0.6 | 15.4 ± 0.6 |
| O=N[C@]1(F)C(=O)C[C@@H]1O | 41.2 ± 0.7 | 1.4 ± 0.6 |
| C=C(O)C#[N+][O-].O=CF | 44.6 ± 0.8 | -1.0 ± 0.6 |
| C=C1O[C@H](O)[C@]1(F)N=O | 53.5 ± 0.6 | 9.6 ± 0.6 |


From CCC1(C)C/C(=C/P)ON1

| product | barrier (kcal/mol) | reaction energy (kcal/mol) |
|---|---|---|
| C=C(CP)O/N=C(\C)CC | 73.6 ± 0.7 | 4.9 ± 0.7 |
| CCC(C)(C=C=CP)NO | 89.9 ± 0.7 | 27.1 ± 0.7 |


From CC(C)(C)[NH2+]CC#N

| product | barrier (kcal/mol) | reaction energy (kcal/mol) |
|---|---|---|
| CC(C)(C)NCC#[NH+] | 67.3 ± 0.6 | 24.5 ± 0.6 |
| CC1(C)CC(=N)C[NH2+]1 | 91.2 ± 0.6 | -11.6 ± 0.6 |
| CC(C)(C)/[NH+]=C/C#N.[H][H] | 99.3 ± 0.6 | 36.5 ± 0.6 |
| C.CC1(C)[NH2+]C1C#N | 107.9 ± 2.1 | 26.3 ± 0.6 |


From C[C@H](C=O)[C@]1(C)C[C@@H](O)S1

| product | barrier (kcal/mol) | reaction energy (kcal/mol) |
|---|---|---|
| C[C@H](C=O)[C@@](C)(S)CC=O | 41.0 ± 0.7 | 0.9 ± 0.7 |
| C=C(C)C(C)C=O.OC=S | 51.3 ± 2.1 | 15.5 ± 0.7 |
| C=CO.CC(=S)C(C)C=O | 51.5 ± 0.7 | 24.3 ± 0.7 |


From N[C@]12CN[C@H]1N2

| product | barrier (kcal/mol) | reaction energy (kcal/mol) |
|---|---|---|
| NC1=[NH+][CH-]NC1 | 36.7 ± 2.0 | 4.6 ± 0.4 |
| [CH]NCC(=N)N | 39.0 ± 0.4 | -1.0 ± 0.4 |
| N=CC1(N)CN1 | 43.0 ± 0.4 | -19.2 ± 0.4 |
| NCC1(N)C=N1 | 52.5 ± 0.5 | -7.2 ± 0.4 |
| N=C1CNC1N | 58.1 ± 0.4 | -21.4 ± 0.4 |
| NC1=NCNC1 | 65.7 ± 0.4 | -46.9 ± 0.4 |


From C#CN(C)CC(C)O

| product | barrier (kcal/mol) | reaction energy (kcal/mol) |
|---|---|---|
| C=C1OC(C)CN1C | 48.2 ± 0.6 | -35.6 ± 0.6 |
| CN1[C]CC(C)(O)C1 | 49.7 ± 2.1 | -10.5 ± 0.6 |
| CC1CN(C)[C]CO1 | 49.8 ± 0.6 | -1.2 ± 0.6 |
| CN1[C]CCC(O)C1 | 59.1 ± 0.6 | -5.6 ± 0.6 |
| C#CN(C)CC=C.O | 71.8 ± 0.6 | 17.0 ± 0.6 |
| C#CN(C)/C=C/C.O | 72.2 ± 0.6 | 11.2 ± 0.6 |
| C#CNC.C=C(C)O | 82.6 ± 0.6 | 15.6 ± 0.6 |
| C.C#CN(C)CC=O | 96.6 ± 0.6 | 15.4 ± 0.6 |
| C#CN(C)C.CC=O | 97.3 ± 0.6 | 16.2 ± 0.6 |


From NN=C=C(CP)C(=O)O

| product | barrier (kcal/mol) | reaction energy (kcal/mol) |
|---|---|---|
| N/N=C/C1(C(=O)O)CP1 | 33.2 ± 2.1 | -15.2 ± 0.6 |
| [O-]/C(O)=C(/CP)C1=N[NH2+]1 | 36.5 ± 0.6 | 22.1 ± 0.6 |
| NN=C=CCP.O=C=O | 62.4 ± 0.6 | -0.3 ± 0.6 |


From CCC(Cl)Cl.CCCC(O)Cl

| product | barrier (kcal/mol) | reaction energy (kcal/mol) |
|---|---|---|
| CCC(Cl)Cl.CCCC=O.Cl | 59.1 ± 0.8 | 11.3 ± 0.8 |


From C=CB1CCC1OC

| product | barrier (kcal/mol) | reaction energy (kcal/mol) |
|---|---|---|
| C=CBC/C=C/OC | 40.8 ± 0.6 | -1.4 ± 0.6 |
| C=C=BCCCOC | 60.2 ± 0.6 | 27.0 ± 0.6 |
| C=C=BC(CC)OC | 61.4 ± 0.6 | 30.1 ± 0.6 |
| C=BC=C.C=COC | 61.5 ± 2.1 | 37.8 ± 0.6 |


From CC[C@H](C)[C@@H](C)PC

| product | barrier (kcal/mol) | reaction energy (kcal/mol) |
|---|---|---|
| C/C=P\C.CCCC | 87.9 ± 0.6 | 20.2 ± 0.6 |
| CP.C[C@H]1CC[C@H]1C | 99.0 ± 2.1 | 27.9 ± 0.6 |